Loss of propene, calculated reaction energy and barrier (gas phase, no zero-point energy; products apart; closed-shell steps only)

reaction energy, barrier in kJ/mol
CC(C)CC(O)=S → C=C(O)S.C=CC: 175 ± 2, 261 ± 2
C=CCC(C)COC → C/C=C/OC.C=CC: 83 ± 1, 257 ± 2
C/C=C/C(C)(N)CF → C=CC.CC(=N)CF: 79 ± 2, 320 ± 9
C=CC(=C)OCCC → C=CC.C=CC(C)=O: 27 ± 1, 206 ± 1
C=CCC(C)COC → C/C=C\OC.C=CC: 88 ± 1, 247 ± 8
CC(C)SC(=O)NO → C=CC.ONC(O)=S: 116 ± 2, 215 ± 2
C=CCOCC(=N)CC → C=CC.CCC(=N)C=O: 12 ± 3, 189 ± 3
C=CCC(C#COC)C=S → C=CC.COC#CC=C=S: 91 ± 3, 270 ± 3
C=CCOCNC → C=CC.CNC=O: -68 ± 2, 190 ± 2
CC(C)CC#CC[SiH3] → C=C=CC[SiH3].C=CC: 122 ± 2, 263 ± 2